Computed reactions, easiest found (electronic energies, gas phase; products apart)

reaction, barrier, reaction energy (kcal/mol)
CN1SC1(Br)CN>>C/[N+]([S-])=C(/Br)CN,32 ± 1,2 ± 1
CN1SC1(Br)CN>>C=NC(S)(Br)CN,52 ± 2,-14 ± 1
CN1SC1(Br)CN>>Br.CN1S/C1=C\N,53 ± 1,26 ± 1
CC[SiH2]SC(C)S>>CC=S.CC[SiH2]S,40 ± 1,19 ± 1
CC[SiH2]SC(C)S>>CC[Si@@H]1S[C@H](C)S1.[H][H],49 ± 1,-1 ± 1
CC[SiH2]SC(C)S>>C=CS.CC[SiH2]S,60 ± 1,21 ± 1
CC[SiH2]SC(C)S>>CCS.CC[SiH]=S,60 ± 1,14 ± 1